Computed activation energies (gas phase, no zero-point energy; relative to separate molecules; closed-shell steps only)

Reactant: C=C(C=C=NC)/C=C/C
Product: CN=C=CC1=CC(C)C1
Barrier: 1.87 ± 0.03 eV

Reactant: C=C(C=C=NC)/C=C/C
Product: C/C=C/C(=C/C#N)CC
Barrier: 2.17 ± 0.09 eV

Reactant: C=C(C=C=NC)/C=C/C
Product: C=N/C=C/C(=C)/C=C/C
Barrier: 3.42 ± 0.03 eV

Reactant: C[C@]1(P)O[C@@H]1C(=O)Br
Product: CC(=P)C(O)C(=O)Br
Barrier: 2.13 ± 0.02 eV

Reactant: C[C@]1(P)O[C@@H]1C(=O)Br
Product: CC(P)(C=O)C(=O)Br
Barrier: 2.20 ± 0.09 eV

Reactant: C[C@]1(P)O[C@@H]1C(=O)Br
Product: Br.CC1(P)OC1=C=O
Barrier: 2.25 ± 0.02 eV

Reactant: C[C@]1(P)O[C@@H]1C(=O)Br
Product: C=C(P)C(O)C(=O)Br
Barrier: 2.58 ± 0.03 eV

Reactant: C[C@]1(P)O[C@@H]1C(=O)Br
Product: CC1(P)O/C1=C(/O)Br
Barrier: 3.47 ± 0.03 eV

Reactant: O=[N+]([O-])\C=C/C=C/C=C/CF
Product: [O-][N+]1=CC=CC(/C=C/CF)O1
Barrier: 1.40 ± 0.03 eV

Reactant: C1CC2(C1)CO2.C=C=C(C)C=C
Product: C=C(/C(C)=C\C)[C@@H]1C[C@]2(CO2)C1
Barrier: 2.44 ± 0.02 eV

Reactant: CNC1=C(C)C(C)C(Br)=C=N1
Product: CNC1=N[C]C(Br)=C(C)C1C
Barrier: 1.64 ± 0.03 eV

Reactant: CNC1=C(C)C(C)C(Br)=C=N1
Product: CNc1[nH+][c-]c(Br)c(C)c1C
Barrier: 2.72 ± 0.04 eV

Reactant: CNC1=C(C)C(C)C(Br)=C=N1
Product: C=C1C(NC)=N[C][C@H](Br)[C@@H]1C
Barrier: 2.90 ± 0.03 eV

Reactant: CNC1=C(C)C(C)C(Br)=C=N1
Product: C.C=C1C(=N)N=C=C(Br)C1C
Barrier: 3.09 ± 0.09 eV

Reactant: BC(=C)/C(=C\C)C(=C)O
Product: C/C=C1/C(=O)CBC1C
Barrier: 1.94 ± 0.03 eV

Reactant: BC(=C)/C(=C\C)C(=C)O
Product: BC1=C(CC)C(=O)CC1
Barrier: 2.27 ± 0.03 eV

Reactant: BC(=C)/C(=C\C)C(=C)O
Product: C=C1[BH-]2C(C)C21C(C)=[OH+]
Barrier: 2.98 ± 0.03 eV